Calculated reaction path (gas phase, no zero-point energy; from a machine-learned potential, ±2 kJ/mol)

C[Si](C)(Cl)CC1CCC1.[Br-] → [CH2-]C(CCBr)C[Si](C)(C)Cl

Reactant (Å):
C -0.102 0.105 0.931
Si 1.597 0.462 0.255
C 1.627 1.035 -1.508
C 2.605 1.541 1.373
Cl 2.602 -1.409 0.220
C -1.101 -0.368 -0.105
C -2.520 -0.782 0.348
C -2.498 -1.875 -0.742
C -0.957 -1.774 -0.736
H -0.017 -0.629 1.740
H -0.451 1.054 1.350
H 1.167 0.302 -2.173
H 1.081 1.980 -1.565
H 2.658 1.191 -1.828
H 2.128 2.522 1.398
H 2.648 1.135 2.384
H 3.624 1.639 0.997
H -1.190 0.387 -0.890
H -3.301 -0.025 0.317
H -2.484 -1.223 1.346
H -2.912 -1.501 -1.678
H -2.950 -2.839 -0.513
H -0.518 -2.466 -0.014
H -0.425 -1.871 -1.680
Br -0.363 3.639 0.223

Transition state (Å), 303 kJ/mol above it:
C -0.034 0.061 0.981
Si 1.790 -0.161 0.712
C 2.331 0.207 -1.029
C 2.770 0.924 1.881
Cl 2.434 -2.094 1.162
C -0.867 -0.089 -0.320
C -2.330 0.265 -0.080
C -3.065 -0.076 -1.354
C -0.886 -1.438 -0.996
H -0.386 -0.675 1.711
H -0.171 1.056 1.439
H 1.789 -0.416 -1.739
H 2.121 1.252 -1.267
H 3.402 0.036 -1.145
H 2.540 1.976 1.696
H 2.521 0.702 2.919
H 3.843 0.777 1.749
H -0.486 0.657 -1.034
H -2.480 1.315 0.186
H -2.727 -0.341 0.739
H -2.606 0.283 -2.263
H -3.457 -1.072 -1.450
H -1.286 -2.209 -0.323
H 0.078 -1.767 -1.396
Br -4.888 1.056 -1.329

Product (Å), at 301 kJ/mol:
C -0.050 0.069 0.951
Si 1.772 -0.193 0.707
C 2.337 0.130 -1.036
C 2.749 0.910 1.865
Cl 2.402 -2.114 1.224
C -0.863 -0.111 -0.366
C -2.315 0.297 -0.103
C -3.131 0.081 -1.356
C -0.836 -1.482 -1.001
H -0.427 -0.641 1.694
H -0.175 1.081 1.378
H 1.785 -0.489 -1.742
H 2.157 1.178 -1.290
H 3.405 -0.069 -1.138
H 2.525 1.960 1.663
H 2.486 0.704 2.902
H 3.822 0.756 1.749
H -0.464 0.629 -1.078
H -2.386 1.340 0.216
H -2.725 -0.320 0.703
H -2.692 0.545 -2.233
H -3.351 -0.956 -1.558
H -1.334 -2.211 -0.342
H 0.182 -1.840 -1.193
Br -4.928 0.974 -1.167

Bond lengths, start to saddle to product (Å; atoms in order): C8-C9 1.54, 2.59, 2.80; C8-Br25 5.99, 2.15, 2.02


C#CN1NC1C → C=C=NNC=C

Reactant (Å):
C -2.222 -0.734 1.115
C -1.565 -0.225 0.243
N -0.923 0.448 -0.752
N 0.038 -0.447 -1.505
C 0.517 0.594 -0.624
C 1.241 0.160 0.608
H -2.803 -1.192 1.874
H -0.015 -0.082 -2.452
H 0.866 1.514 -1.080
H 2.300 0.042 0.383
H 0.847 -0.788 0.962
H 1.136 0.908 1.394

Transition state (Å), 148 kJ/mol above it:
C -1.493 -0.154 1.319
C -1.636 0.142 0.102
N -1.172 0.574 -1.017
N -0.157 -0.421 -1.525
C 0.735 0.347 -0.734
C 1.092 -0.102 0.548
H -1.926 -0.694 2.133
H -0.063 -0.168 -2.502
H 1.034 1.323 -1.094
H 1.845 0.485 1.059
H 1.183 -1.176 0.659
H -0.026 0.041 1.218

Product (Å), at -90 kJ/mol:
C -1.777 -0.490 1.545
C -1.407 -0.162 0.329
N -1.281 0.139 -0.859
N -0.106 0.184 -1.553
C 1.163 0.316 -1.005
C 1.548 0.145 0.263
H -1.988 -1.521 1.786
H -0.250 0.622 -2.443
H 1.890 0.559 -1.769
H 2.594 0.269 0.496
H 0.873 -0.118 1.057
H -1.841 0.257 2.320

Bond lengths, start to saddle to product (Å; atoms in order): N3-C5 1.45, 1.94, 2.45; C6-H12 1.09, 1.31, 3.97; C1-H12 3.75, 1.48, 1.08


N=C1C(=S)[C@H]2C[C@@]12O → N=C1C(=O)CC=C1S

Reactant (Å):
N 1.406 -1.765 -0.157
C 0.537 -0.855 -0.275
C 0.004 -0.028 -1.419
S 0.232 -0.157 -3.010
C -0.494 1.013 -0.509
C -1.396 0.406 0.550
C 0.029 0.099 0.742
O 0.672 0.427 1.887
H 1.646 -2.129 -1.080
H -0.440 2.077 -0.673
H -1.763 1.139 1.256
H -2.106 -0.363 0.276
H 1.598 0.182 1.784

Transition state (Å), 136 kJ/mol above it:
N 0.640 -2.303 -0.107
C 0.356 -1.082 -0.196
C 0.052 -0.004 -1.174
S 1.486 0.719 -1.811
C -0.931 0.784 -0.582
C -1.215 0.405 0.843
C 0.270 0.004 0.846
O 1.270 0.760 1.042
H 0.605 -2.742 -1.026
H -1.007 1.822 -0.879
H -1.479 1.260 1.453
H -1.847 -0.455 1.040
H 1.729 0.874 -0.074

Product (Å), at -150 kJ/mol:
N 1.665 -1.495 0.132
C 0.695 -0.673 0.131
C 0.107 0.130 -0.954
S 0.663 0.071 -2.613
C -0.955 0.828 -0.509
C -1.238 0.597 0.946
C -0.133 -0.363 1.370
O 0.049 -0.803 2.471
H 2.055 -1.580 -0.808
H -1.548 1.485 -1.129
H -1.186 1.512 1.538
H -2.214 0.147 1.127
H 1.966 0.190 -2.326

Changing bonds at start, saddle and product (Å; atoms numbered as listed): C5-C7 1.63, 2.02, 2.37; O8-H13 0.96, 1.21, 5.26; S4-H13 5.00, 1.76, 1.34